Calculated reactions (gas phase, no zero-point energy; relative to separate molecules; closed-shell steps only; ±0.7 kcal/mol)

CC(=[O:3])[OH:4].N#CC=[C:1]=[O:2] → CC([O:3]/[C:1](=C\C#N)[OH:2])=[O:4] (addition): broken O4–H5; formed C1–O3, O2–H5; barrier 3.0 kcal/mol

CC(=[O:3])[OH:4].N#C[CH:1]=[C:2]=O → CC([O:3][C:2](=O)[CH2:1]C#N)=[O:4] (addition): broken O4–H5; formed C1–H5, C2–O3; barrier 10.5 kcal/mol

N#CC=[C:1]=[O:2].OC([CH3:3])=[O:4] → N#C/C=[C:1](\[OH:2])[O:4]C(O)=[CH2:3] (addition): broken C3–H5; formed C1–O4, O2–H5; barrier 32.8 kcal/mol

C[C:3](O)=[O:4].O=[C:1]=CC#[N:2] → C[C:3]1(O)[N:2]=C=C[C:1](=O)[O:4]1 ([4+2] cycloaddition): formed C1–O4, N2–C3; barrier 33.4 kcal/mol


CN/[CH:1]=C(/O)[NH:2][CH:3]=[NH:4] → CN[CH2:1]C(O)=[NH:2].[CH:3]#[N:4] (loss of hydrogen cyanide): broken N2–C3, N4–H5; formed C1–H5; barrier 49.7 kcal/mol

CN/[CH:1]=C(\NC=N)[OH:2] → CN[CH2:1]C(NC=N)=[O:2] ([1,3] hydrogen shift): broken O2–H3; formed C1–H3; barrier 53.2 kcal/mol

CN/C=[C:1](/[OH:2])[NH:3]C=N → CNC=[C:1]=[N:3]C=N.[OH2:2] (loss of water): broken C1–O2, N3–H4; formed O2–H4; barrier 70.2 kcal/mol


FC(F)(F)C=[C:1]=[O:2].c1c[cH:3][nH:4]c1 → FC(F)(F)/C=[C:1](\[OH:2])[CH:3]1C=CC=[N:4]1 (addition): broken N4–H5; formed C1–C3, O2–H5; barrier 20.2 kcal/mol

O=[C:2]=[CH:1]C(F)(F)F.c1c[cH:4][nH][cH:3]1 → O=[C:2]1[C@H:1](C(F)(F)F)[C@@H:3]2C=C[C@H:4]1N2 ([4+2] cycloaddition): formed C1–C3, C2–C4; barrier 30.2 kcal/mol

O=[C:2]=[CH:1]C(F)(F)F.c1c[nH:3][cH:4]c1 → O=[C:2]([CH2:1]C(F)(F)F)[CH:4]1C=CC=[N:3]1 (addition): broken N3–H5; formed C1–H5, C2–C4; barrier 32.5 kcal/mol

FC(F)(F)C=[C:1]=[O:2].c1cc[nH:3]c1 → FC(F)(F)/C=[C:1](\[OH:2])[n:3]1cccc1 (addition): broken N3–H4; formed C1–N3, O2–H4; barrier 38.2 kcal/mol

FC(F)(F)C=[C:1]=[O:2].c1c[nH:4]c[cH:3]1 → FC(F)(F)/C=[C:1](\[OH:2])[CH:3]1C=C[N:4]=C1 (addition): broken N4–H5; formed C1–C3, O2–H5; barrier 42.1 kcal/mol

O=C=[CH:1]C(F)(F)F.c1c[cH:3][nH][cH:2]1 → O=C=[C:1](C(F)(F)F)[CH:2]1C=C[CH2:3]N1 (addition): broken C1–H4; formed C1–C2, H4–C3; barrier 44.5 kcal/mol


C[CH:1]=C=C=C(C(=O)Br)[CH3:2] → C[CH2:1]C#CC(C(=O)Br)=[CH2:2] ([1,5] hydrogen shift): broken C2–H3; formed C1–H3; barrier 67.4 kcal/mol

CC(C(Br)=[O:3])=[C:2]=C=[CH:1]C → C/C(=C(\Br)[OH:3])[C:2]1=C=[C:1]1C (rearrangement): broken C1–H4; formed C1–C2, O3–H4; barrier 78.0 kcal/mol